Calculated reactions, lowest barriers found (gas phase, no zero-point energy; ±0.7 kcal/mol)

{
 "reactant": "C=C(C)C(=O)[C@]12C[C@H]1C2=N",
 "reactions_kcal_mol": [
  {
   "product": "C=CC(=C=N)C(=O)C(=C)C",
   "barrier": 43,
   "reaction_energy": -21
  },
  {
   "product": "C=C(C)C(=O)[C@@H]1C[C@H]1C#N",
   "barrier": 62,
   "reaction_energy": -39
  }
 ]
}